Computed reactions, easiest found (gas phase, no zero-point energy; products apart; from a machine-learned potential)

From NOC(O)C1=NCNO1

| product | barrier (kcal/mol) | reaction energy (kcal/mol) |
|---|---|---|
| NOC([O-])C1=[NH+]CNO1 | 34.9 ± 0.6 | 30.8 ± 0.6 |
| N/C=N\C(=O)C(O)ON | 46.7 ± 2.1 | -47.1 ± 0.6 |
| NO.O=CC1=NCNO1 | 53.9 ± 0.6 | 17.8 ± 0.6 |
| O[C@H]1ON[C@]12NCNO2 | 55.9 ± 0.6 | 12.5 ± 0.6 |